Calculated reactions (electronic energies, gas phase; products apart; closed-shell steps only; ±2 kJ/mol)

CC1=C[C@@H](C)[CH2:1][C@H:2]1[NH2:3]>>CC1=CC(C)[CH:1]=[CH:2]1.[NH3:3]
broken C1–H4, C2–N3; formed N3–H4
reaction energy 51 kJ/mol, activation energy 296 kJ/mol

C[C@H]1C[C@@H]([NH2:3])[C:1](C)=[CH:2]1>>C[C@H]1C[C@@H]2[C@:1](C)([CH2:2]1)[NH:3]2
broken N3–H4; formed C1–N3, C2–H4
reaction energy 44 kJ/mol, activation energy 322 kJ/mol

C[C@@H]1[CH:2]=[C:1](C)[C@H](N)[CH2:3]1>>C[C@@H]1[CH2:2][C@:1]2(C)[C@H](N)[C@H:3]12
broken C3–H4; formed C1–C3, C2–H4
reaction energy 130 kJ/mol, activation energy 382 kJ/mol

CC1=C[C@@H](C)[CH2:1][C@H:2]1[NH2:3]>>C/C(=C/C(C)[CH3:1])[CH:2]=[NH:3]
broken C1–C2, N3–H4; formed C1–H4
reaction energy 43 kJ/mol, activation energy 417 kJ/mol

---

CC1[Si](C)(C)[S:3][CH2:2][CH2:1]1>>CC([Si](C)(C)[SH:3])[CH:1]=[CH2:2]
broken C1–H4, C2–S3; formed S3–H4
reaction energy 62 kJ/mol, activation energy 311 kJ/mol

CC1C[CH2:1][S:2][Si:3]1(C)C>>CC(C[CH:1]=[S:2])[SiH:3](C)C
broken C1–H4, S2–Si3; formed Si3–H4
reaction energy 179 kJ/mol, activation energy 329 kJ/mol

C[Si:3]1(C)SCC[CH:2]1[CH3:1]>>C[SiH:3](C)SCC[CH:2]=[CH2:1]
broken C1–H4, C2–Si3; formed Si3–H4
reaction energy 116 kJ/mol, activation energy 343 kJ/mol

C[CH:1]1CCS[Si:2]1(C)[CH3:3]>>C[C:1]1=[Si:2](C)SCC1.[CH4:3]
broken C1–H4, Si2–C3; formed C3–H4
reaction energy 223 kJ/mol, activation energy 400 kJ/mol